Computed reactions, easiest found (electronic energies, gas phase; reactants and products apart; closed-shell steps only)

reactant: O=C=CC1CCN=N1
product: O=C1CC2CC=NN12
barrier: 217 ± 2 kJ/mol
reaction energy: -39 ± 2 kJ/mol

reactant: O=C=CC1CCN=N1
product: O=C[C@H]1[C@H]2CC=NN12
barrier: 228 ± 3 kJ/mol
reaction energy: 56 ± 2 kJ/mol

reactant: O=C=CC1CCN=N1
product: C1=NN=CC1.C=C=O
barrier: 234 ± 2 kJ/mol
reaction energy: 61 ± 2 kJ/mol

reactant: O=C=CC1CCN=N1
product: [O-]C#CC1CCN=[NH+]1
barrier: 249 ± 2 kJ/mol
reaction energy: 184 ± 2 kJ/mol

reactant: O=C=CC1CCN=N1
product: C=C1CCN=N1.[C-]#[O+]
barrier: 294 ± 2 kJ/mol
reaction energy: -10 ± 2 kJ/mol

reactant: O=C=CC1CCN=N1
product: C#CO.C1=CN=NC1
barrier: 300 ± 2 kJ/mol
reaction energy: 220 ± 2 kJ/mol


reactant: CC[C@]1(S)N[C@@H]2C[C@H]1[C@]2(C)Cl
product: CCC(=S)[C@H]1C[C@@H](N)[C@@]1(C)Cl
barrier: 144 ± 3 kJ/mol
reaction energy: -39 ± 3 kJ/mol

reactant: CC[C@]1(S)N[C@@H]2C[C@H]1[C@]2(C)Cl
product: CCC1=N[C@@H]2C[C@H]1[C@]2(C)Cl.S
barrier: 200 ± 3 kJ/mol
reaction energy: 58 ± 3 kJ/mol

reactant: CC[C@]1(S)N[C@@H]2C[C@H]1[C@]2(C)Cl
product: CC[C@]1(S)N=C[C@@](C)(Cl)[C@@H]1C
barrier: 401 ± 3 kJ/mol
reaction energy: -100 ± 3 kJ/mol


reactant: C/C(F)=C/CCC#CCl
product: C=C=C(Cl)C(C)(F)C=C
barrier: 156 ± 3 kJ/mol
reaction energy: -11 ± 3 kJ/mol

reactant: C/C(F)=C/CCC#CCl
product: C=C=C(C)F.C=C=CCl
barrier: 289 ± 3 kJ/mol
reaction energy: 157 ± 3 kJ/mol

reactant: C/C(F)=C/CCC#CCl
product: C=C=CCCC#CCl.F
barrier: 300 ± 3 kJ/mol
reaction energy: 120 ± 3 kJ/mol


reactant: CSC1N=N1.N#CC12[C]NN1P2
product: CSC1=NN1C(=N)C12[C]NN1P2
barrier: 196 ± 4 kJ/mol
reaction energy: -11 ± 4 kJ/mol


reactant: CO[C@H]1[C@@H](C)C[C@]1(C)O
product: COCC(C)CC(C)=O
barrier: 316 ± 2 kJ/mol
reaction energy: -61 ± 2 kJ/mol

reactant: CO[C@H]1[C@@H](C)C[C@]1(C)O
product: COC(C(C)=O)C(C)C
barrier: 319 ± 2 kJ/mol
reaction energy: -63 ± 2 kJ/mol

reactant: CO[C@H]1[C@@H](C)C[C@]1(C)O
product: C.CO[C@@H]1C(=O)C[C@@H]1C
barrier: 377 ± 2 kJ/mol
reaction energy: 49 ± 2 kJ/mol


reactant: C=C=C=CC(Cl)OC
product: C=C=C=C=COC.Cl
barrier: 207 ± 3 kJ/mol
reaction energy: 108 ± 2 kJ/mol

reactant: C=C=C=CC(Cl)OC
product: C=C=C/C=C/Cl.C=O
barrier: 223 ± 2 kJ/mol
reaction energy: 13 ± 2 kJ/mol

reactant: C=C=C=CC(Cl)OC
product: C=C=C/C=C\Cl.C=O
barrier: 224 ± 2 kJ/mol
reaction energy: 9 ± 2 kJ/mol

reactant: C=C=C=CC(Cl)OC
product: CC#C/C=C(\Cl)OC
barrier: 272 ± 2 kJ/mol
reaction energy: -54 ± 2 kJ/mol